Computed reactions and their energies (electronic energies, gas phase; reactants and products apart; closed-shell steps only)

product, reaction energy (kJ/mol)

C=C(C)c1ccccn1
CC1=C2C=CC(C=N2)C1	328 ± 3
CC1=C2[C@H]3C=C[C@@H](C1)N23	294 ± 3

---

F.O=CC1=CCC1
OC(F)C1=CCC1	-32 ± 2
O=C[C@H]1CC[C@@H]1F	-66 ± 2
O=CC1(F)CCC1	-68 ± 2

---

C=CC1=CCC1.C=P
C1=C2CCC2PCC1	-195 ± 2
C=CC1=CCC1PC	-128 ± 2
C=C=C1CCC1PC	-74 ± 2
C=CC1(CP)C=CC1	-82 ± 2

---

O=C1C=C1CCF
C#CCCF.[C-]#[O+]	-29 ± 2
C=CC1=CC1=O.F	41 ± 2
OC1=CC/1=C/CF	79 ± 2
O=C=C=C=CCF.[H][H]	137 ± 2

---

C=C1[C@@]2(C)C[C@@]12C
C=C=C(C)C(=C)C	-82 ± 1
C=C1CC(C)=C1C	-108 ± 1
C=C1CC(C)C1=C	-92 ± 1

---

C#CCC1=CCC1.c1c[nH]cn1
C(=CC1=CCC1)=CC1NC=CN1	25 ± 4
C1=NC=NC1/C=C/CC1=CCC1	-83 ± 4
C#CCC1=C[C@H]([C@H]2N=CCN2)C1	11 ± 4

---

C=C(C)CC(C)OO
C[C@H](O)C[C@@]1(C)CO1	-207 ± 1
C[C@H]1COO[C@@H](C)C1	-64 ± 1

---

FC(F)(F)Oc1ccccn1
Fc1ccccn1.O=C(F)F	38 ± 3
FC(F)(F)OC1=N[C@H]2[C@H]3[C@@H]1[C@@H]23	272 ± 3
FC(F)(F)OC1=NC=C=CC1	313 ± 3

---

N=C1C=C2CCCC2(F)C1
F.N=C1C=C2CCCC2=C1	65 ± 3
NC1=CC2(F)CCCC2=C1	38 ± 3
C=CC1(F)CC(=N)CC1=C	90 ± 3
CC1(F)CCC/C1=C/C#N	-3 ± 3
C=C1CCCC1(F)CC#N	8 ± 3
N=C1C[C@]23CCC[C@@]2(F)[C@H]13	127 ± 3
CCCC1=CC(=N)C=C1F	69 ± 3

---

Cc1ccc(C2=CCC2)cc1.Cl
Cc1ccc(C2(Cl)CCC2)cc1	-77 ± 4
CC1=C[C@H](Cl)[C@@H](C2=CCC2)C=C1	78 ± 4

---

C1=C(Cc2ccccc2)CC1.F
FC1(Cc2ccccc2)CCC1	-85 ± 4
F[C@H]1CC[C@@H]1Cc1ccccc1	-75 ± 4

---

CC(C)C1=CCC1.NO
CC(C)C1(ON)CCC1	-89 ± 3
CC(C)C1(NO)CCC1	-98 ± 3
CC(C)[C@H]1CC[C@@H]1NO	-104 ± 3